Lowest calculated barriers found (gas phase, no zero-point energy; reactants and products apart; closed-shell steps only; machine-learned potential)

# C/C=C(\[SiH3])S.OCC#CC=S
1. C[C@H]1SC=C=C(CO)[C@]1([SiH3])S; barrier 67 ± 3 kJ/mol   reaction energy -84 ± 3 kJ/mol

# CNC(=N)O.N#CC1=CCO1
1. CNC(=O)NC1(C#N)CCO1; barrier 111 ± 3 kJ/mol   reaction energy -173 ± 3 kJ/mol
2. CNC(=O)N[C@H]1CO[C@@H]1C#N; barrier 133 ± 3 kJ/mol   reaction energy -153 ± 3 kJ/mol
3. CNC(=N)OC1(C#N)CCO1; barrier 194 ± 3 kJ/mol   reaction energy -88 ± 3 kJ/mol
4. CN(C(=N)O)[C@H]1CO[C@@H]1C#N; barrier 225 ± 3 kJ/mol   reaction energy -86 ± 3 kJ/mol

# CC(=O)NCC(C)CC=O
1. C/C(O)=N\CC(C)CC=O; barrier 192 ± 3 kJ/mol   reaction energy 58 ± 3 kJ/mol
2. C=C(C)CC=O.CC(=N)O; barrier 282 ± 3 kJ/mol   reaction energy 129 ± 3 kJ/mol
3. C.CC(CC=O)CN=C=O; barrier 364 ± 3 kJ/mol   reaction energy 76 ± 3 kJ/mol
4. CC(=O)CC(CN)CC=O; barrier 378 ± 3 kJ/mol   reaction energy 64 ± 3 kJ/mol
5. CC(=O)N(C=O)CC(C)C; barrier 390 ± 3 kJ/mol   reaction energy -25 ± 3 kJ/mol

# CC(CO)COC=O
1. C=C(C)CO.O=CO; barrier 230 ± 1 kJ/mol   reaction energy 60 ± 1 kJ/mol
2. CC(CO)CO.[C-]#[O+]; barrier 300 ± 1 kJ/mol   reaction energy 49 ± 1 kJ/mol
3. C=C(C)COC=O.O; barrier 301 ± 1 kJ/mol   reaction energy 47 ± 1 kJ/mol
4. CC(C)CO.O=C=O; barrier 354 ± 1 kJ/mol   reaction energy -79 ± 1 kJ/mol
5. C[C@H]1CO[C@H](O)[C@H]1O; barrier 384 ± 1 kJ/mol   reaction energy 15 ± 1 kJ/mol
6. CC(C=O)COC=O.[H][H]; barrier 389 ± 2 kJ/mol   reaction energy 108 ± 1 kJ/mol
7. C=O.CCCOC=O; barrier 396 ± 1 kJ/mol   reaction energy 82 ± 1 kJ/mol

# O=CCC(Cc1ccccc1)CC(F)(F)F
1. FC(F)(F)C[C@H]1CC2=C[C@H]3C=C[C@@H]2O[C@H]3C1; barrier 298 ± 5 kJ/mol   reaction energy 232 ± 5 kJ/mol
2. O=CC[C@H]1CC2=CCC=C[C@H]2[C@H]1C(F)(F)F; barrier 420 ± 5 kJ/mol   reaction energy 91 ± 5 kJ/mol

# C=CCC(CC=O)c1ccc(C(F)(F)F)cc1
1. C[C@H]1C[C@@H](c2ccc(C(F)(F)F)cc2)C=CO1; barrier 194 ± 5 kJ/mol   reaction energy -45 ± 5 kJ/mol

# CC(S)OC=N
1. CC=S.NC=O; barrier 179 ± 2 kJ/mol   reaction energy 20 ± 2 kJ/mol
2. CC=S.N=CO; barrier 208 ± 2 kJ/mol   reaction energy 65 ± 2 kJ/mol
3. C=CS.NC=O; barrier 233 ± 2 kJ/mol   reaction energy 31 ± 2 kJ/mol
4. CC=O.N=CS; barrier 272 ± 2 kJ/mol   reaction energy 73 ± 2 kJ/mol
5. C=COC=N.S; barrier 284 ± 2 kJ/mol   reaction energy 103 ± 2 kJ/mol

# C=CCC(C=O)CC=O
1. C=CC[C@H]1C=CO[C@H]1O; barrier 186 ± 2 kJ/mol   reaction energy 11 ± 2 kJ/mol
2. C=CCC1=COC(O)C1; barrier 190 ± 2 kJ/mol   reaction energy 2 ± 2 kJ/mol
3. CC1CC(CC=O)=CO1; barrier 281 ± 2 kJ/mol   reaction energy -25 ± 2 kJ/mol
4. O=CCC1CCCC1=O; barrier 282 ± 2 kJ/mol   reaction energy -104 ± 2 kJ/mol
5. C=CC/C(=C/O)CC=O; barrier 305 ± 2 kJ/mol   reaction energy 24 ± 2 kJ/mol
6. C=CC.O=C=CCC=O; barrier 309 ± 2 kJ/mol   reaction energy 94 ± 2 kJ/mol